Computed reactions, easiest found (gas phase, electronic energies; reactants and products apart; closed-shell steps only; from a machine-learned potential)

C[C@@H]1C=C(S)[C@@H]1N

| product | reaction energy (kcal/mol) | barrier (kcal/mol) | kind |
|---|---|---|---|
| C/C=C\C(S)=C\N | -11.0 ± 0.5 | 26.9 ± 0.5 | ring opening |
| C/C=C/C(S)=C\N | -11.7 ± 0.5 | 37.2 ± 0.5 | ring opening |
| C[C@@H]1CC(=S)[C@@H]1N | -6.3 ± 0.5 | 51.9 ± 0.5 |  |

* * *

C=C(F)CSC(C)C

| product | reaction energy (kcal/mol) | barrier (kcal/mol) | kind |
|---|---|---|---|
| C=C(C)F.CC(C)=S | +15.2 ± 0.6 | 42.9 ± 0.6 |  |
| C=C=CSC(C)C.F | +25.1 ± 0.6 | 74.6 ± 0.6 | loss of hydrogen fluoride |
| CC(C)C/C(F)=C\S | -1.7 ± 0.6 | 79.6 ± 2.1 |  |

* * *

N=C(O)/N=C/CS

| product | reaction energy (kcal/mol) | barrier (kcal/mol) | kind |
|---|---|---|---|
| NC(=O)/N=C/CS | -15.1 ± 0.5 | 34.7 ± 0.5 | [1,3] hydrogen shift |
| N#CO.N=CCS | +28.8 ± 0.5 | 65.5 ± 0.5 |  |
| N#C/N=C/CS.O | +16.6 ± 0.5 | 65.9 ± 0.5 | loss of water |
| N=C=O.N=CCS | +4.2 ± 0.5 | 75.3 ± 0.5 | loss of isocyanic acid |

* * *

CCCNC(C)CC

| product | reaction energy (kcal/mol) | barrier (kcal/mol) | kind |
|---|---|---|---|
| CCC.CCC(C)=N | +6.8 ± 0.6 | 88.2 ± 2.1 |  |
| C.C=CNC(C)CC | +14.9 ± 0.6 | 97.4 ± 2.1 | loss of methane |
| C=NC(C)CC.CC | +16.6 ± 0.6 | 108.3 ± 0.6 | loss of ethane |

* * *

O=C1C(O)C12CC2

| product | reaction energy (kcal/mol) | barrier (kcal/mol) | kind |
|---|---|---|---|
| O=CC(O)=C1CC1 | -27.1 ± 0.3 | 10.4 ± 0.3 |  |
| O=C1CC/C1=C\O | -41.6 ± 0.3 | 35.4 ± 0.3 |  |

* * *

CCC(N)C(=O)S

| product | reaction energy (kcal/mol) | barrier (kcal/mol) | kind |
|---|---|---|---|
| CCC(N)C(O)=S | +1.6 ± 0.5 | 32.5 ± 0.5 | [1,3] hydrogen shift |
| CCC=N.S.[C-]#[O+] | +27.0 ± 0.5 | 49.7 ± 0.5 |  |
| CCC(N)=C=O.S | +36.6 ± 0.5 | 66.6 ± 0.5 | loss of hydrogen sulfide |
| C/C=C/C(=O)S.N | +13.2 ± 0.5 | 75.8 ± 0.5 | loss of ammonia |
| CCCN.O=C=S | -3.9 ± 0.5 | 78.5 ± 0.5 |  |
| CC.N=CC(=O)S | +20.7 ± 0.5 | 108.1 ± 0.5 | loss of ethane |

* * *

CCC(CC(C)S)=C(C)C

| product | reaction energy (kcal/mol) | barrier (kcal/mol) | kind |
|---|---|---|---|
| CC[C@@H]1C[C@H](C)SC1(C)C | -18.5 ± 0.7 | 58.2 ± 2.1 |  |
| C/C=C/C(CC)=C(C)C.S | +18.1 ± 0.7 | 68.9 ± 0.7 | loss of hydrogen sulfide |
| CC=S.CCC(C)=C(C)C | +23.3 ± 0.7 | 78.4 ± 2.1 |  |
| C.CCC(CC=S)=C(C)C | +20.2 ± 0.7 | 91.3 ± 2.1 | loss of methane |

* * *

C=CC(BN=C)(NO)ON

| product | reaction energy (kcal/mol) | barrier (kcal/mol) | kind |
|---|---|---|---|
| C=CC(=N)ON.C=NBO | -66.0 ± 0.7 | 23.4 ± 0.7 |  |
| B=NCC/C=C(/NO)ON | -5.0 ± 0.7 | 24.4 ± 0.7 | [3,3] sigmatropic shift |
| C=NB/C(=C/C)NO.N=O | +18.1 ± 0.7 | 41.1 ± 0.7 |  |
| C=NB[C@@]1(ON)NO[C@@H]1C | +2.4 ± 0.7 | 64.8 ± 0.7 |  |

* * *

NC1(F)SOC2=C1C2

| product | reaction energy (kcal/mol) | barrier (kcal/mol) | kind |
|---|---|---|---|
| C=C(C#[O+])C(N)(F)[S-] | -28.2 ± 0.6 | 11.1 ± 0.6 |  |
| [NH2+]=C(F)C1=C(O[S-])C1 | -7.5 ± 0.7 | 11.4 ± 0.6 | ring opening |
| F.N=C1SOC2=C1C2 | +6.6 ± 0.6 | 33.1 ± 0.6 | loss of hydrogen fluoride |
| NC(=S)C1(F)CC1=O | -58.0 ± 0.7 | 39.7 ± 0.6 |  |

* * *

C=C(C)N1NO1.O/C=C\CS

| product | reaction energy (kcal/mol) | barrier (kcal/mol) | kind |
|---|---|---|---|
| CC(C)(C(C=O)CS)N1NO1 | -31.2 ± 0.8 | 31.1 ± 0.8 | addition |
| CC(C)(C(O)/C=C\S)N1NO1 | -23.7 ± 0.8 | 42.7 ± 0.8 | addition |
| CC(C)(SC/C=C\O)N1NO1 | -26.1 ± 0.8 | 48.7 ± 0.8 | addition |

* * *

C=C(C)[C@H]1[C@]2(C)C[C@]12C

| product | reaction energy (kcal/mol) | barrier (kcal/mol) | kind |
|---|---|---|---|
| C=C1CC1(C)C=C(C)C | -6.5 ± 0.4 | 53.5 ± 0.4 |  |
| C=CC(C(=C)C)C(=C)C | -20.6 ± 0.4 | 93.6 ± 0.4 |  |
| C[C@@H]1CC[C@@]23C[C@]2(C)[C@@H]13 | -10.6 ± 0.4 | 107.7 ± 0.6 |  |

* * *

CC(CN)SO.C[C@@H]1C[C@@]12NO2

| product | reaction energy (kcal/mol) | barrier (kcal/mol) | kind |
|---|---|---|---|
| CC1CC1=O.NCC(CN)SO | -42.3 ± 0.8 | 36.3 ± 2.2 |  |